Isomers, calculated energies in kJ/mol (gas phase, no zero-point energy; best shapes found)

isomer,energy
CC(=O)OC(C)(O)CCCO,0
CC(=O)CC(O)(O)CCCO,32 ± 2
CC(O)CC(O)(O)/C=C/CO,105 ± 2

---

isomer,energy
CS(=O)(=O)n1cccc1,0
CS(=O)(=O)C1C=CC=N1,53 ± 3
C=S(=O)(O)n1cccc1,214 ± 3

---

isomer,energy
CCC1CC=N[SiH2]C1=O,0
C=CN[SiH2]C(=O)/C=C/C,41 ± 3
C/C=C/C(=O)[SiH2]/N=C/C,52 ± 3
C=C/[NH+]=[SiH]/C([O-])=C\CC,187 ± 3

---

isomer,energy
C=C(C)C(=O)C1=CC1=O,0
C=C(C)C(O)=C=C=C=O,38 ± 2
CC1=C(O)C#CC(=O)C1,53 ± 2
C=C(C)C(=O)C1=C=C1O,141 ± 2

---

isomer,energy
CC[C@@]1(P)C[C@H](C)C1=O,0
CCC(=P)CC(C)C=O,10 ± 3
CC[C@@]1(P)C[C@@]1(C)C=O,31 ± 3
CCC1(P)CC(C)=C1O,54 ± 3

---

isomer,energy
CC1=NC(=O)N(C=S)C1C,0
Cc1nc(O)n(C=S)c1C,36 ± 3
C/C(N=C=O)=C(\C)NC=S,55 ± 3
CC1=C(C)NC(=O)SC=N1,66 ± 3
C=C1NCSC1(C)N=C=O,85 ± 3
CC1=NC(=O)[C@@H]2N[C@@]1(C)S2,148 ± 3
CC(=N)/C(C)=N\C(=O)C=S,162 ± 3
CC(=N/C=O)/C(C)=N/C=S,166 ± 3